Calculated reaction path (gas phase, electronic energies; from a machine-learned potential, ±2 kJ/mol)

FC[C@H]1CN=N[C@@H]1F → F.FCC1C=NN=C1 (loss of hydrogen fluoride)

Reactant (Å):
F 0.8 2.1 -1.1
C -0.3 1.4 -0.6
C 0.2 0.3 0.4
C -1.0 -0.5 0.8
N -0.9 -1.8 0.0
N 0.2 -1.8 -0.6
C 1.1 -0.7 -0.3
F 2.0 -1.2 0.6
H -0.9 2.1 -0.1
H -0.8 0.9 -1.4
H 0.7 0.8 1.2
H -2.0 -0.1 0.7
H -0.9 -0.8 1.9
H 1.6 -0.3 -1.2

Transition state (Å), 276 kJ/mol above it:
F 0.6 2.1 -1.4
C -0.4 1.4 -0.8
C 0.2 0.5 0.2
C -0.9 -0.5 0.8
N -0.9 -1.5 -0.1
N 0.2 -1.7 -0.7
C 1.0 -0.6 -0.3
F 1.3 -1.3 1.5
H -1.1 2.1 -0.4
H -0.9 0.8 -1.6
H 0.7 1.0 1.0
H -1.8 -0.2 1.2
H 0.0 -1.0 1.5
H 2.0 -0.6 -0.6

Product (Å), at -17 kJ/mol:
F 0.3 2.3 -1.9
C -0.5 1.5 -1.0
C 0.4 0.8 -0.1
C -0.4 -0.1 0.9
N -0.0 -1.3 0.8
N 1.0 -1.4 -0.2
C 1.2 -0.2 -0.7
F -1.2 -3.2 2.2
H -1.2 2.2 -0.5
H -1.1 0.8 -1.6
H 1.0 1.5 0.5
H -1.1 0.2 1.6
H -0.7 -2.6 1.7
H 2.0 -0.1 -1.5

Bond lengths, start to saddle to product (Å; atoms in order): C4–H13 1.09, 1.30, 2.69; C7–F8 1.37, 1.96, 4.81; F8–H13 3.26, 1.29, 0.94


CCN(OC)C(N)C#N → C/C=N/C(N)C#N.CO (loss of methanol)

Reactant (Å):
C -0.3 2.4 -0.0
C 0.4 1.3 0.7
N -0.2 0.0 0.3
O 0.2 -0.3 -1.0
C -1.0 -0.4 -1.8
C 0.3 -1.1 1.1
N 1.7 -1.3 1.0
C -0.5 -2.3 0.7
N -1.0 -3.3 0.4
H -1.3 2.5 0.2
H 0.2 3.4 0.3
H -0.2 2.3 -1.1
H 1.5 1.2 0.4
H 0.3 1.4 1.8
H -0.7 -0.6 -2.8
H -1.6 0.5 -1.9
H -1.7 -1.2 -1.5
H 0.1 -0.9 2.1
H 2.1 -2.0 1.6
H 2.0 -1.6 0.0

Transition state (Å), 244 kJ/mol above it:
C -0.4 2.7 0.5
C 0.2 1.3 0.7
N -0.7 0.3 0.6
O 0.3 -0.2 -1.2
C 0.2 -0.9 -2.4
C -0.3 -0.9 1.3
N 1.1 -1.2 1.4
C -1.0 -2.0 0.6
N -1.5 -3.0 0.1
H -0.9 3.0 1.4
H 0.4 3.4 0.3
H -1.1 2.7 -0.3
H 0.7 1.0 -0.4
H 1.0 1.2 1.4
H 1.2 -1.2 -2.7
H -0.2 -0.2 -3.2
H -0.4 -1.8 -2.3
H -0.8 -0.9 2.3
H 1.3 -2.0 2.0
H 1.5 -1.3 0.5

Product (Å), at -99 kJ/mol:
C -0.7 3.0 0.7
C -0.4 1.6 1.0
N -1.3 0.7 0.9
O 1.5 -0.7 -1.3
C 1.2 -1.6 -2.3
C -0.9 -0.7 1.3
N 0.5 -0.9 1.6
C -1.4 -1.5 0.1
N -1.7 -2.2 -0.7
H -0.5 3.6 1.6
H -0.1 3.4 -0.1
H -1.7 3.1 0.5
H 1.6 0.2 -1.7
H 0.6 1.3 1.3
H 2.0 -1.7 -3.0
H 0.2 -1.3 -2.8
H 1.0 -2.6 -1.8
H -1.5 -1.0 2.1
H 0.6 -1.8 2.1
H 1.1 -0.9 0.7

Changing bonds at start, saddle and product (Å; atoms numbered as listed): C2–H13 1.09, 1.22, 3.62; N3–O4 1.44, 2.14, 3.81; O4–H13 2.50, 1.49, 0.96


F.[N-]=C=NCC1CO1 → FNCC1CO1.[C-]#N

Reactant (Å):
C -1.0 0.3 0.1
N -0.7 -0.8 1.0
C -1.0 -2.0 0.6
N -1.3 -3.1 0.3
C 0.0 0.3 -1.0
C 1.3 1.1 -0.8
O 0.2 1.6 -1.7
H -1.0 1.2 0.6
H -2.0 0.1 -0.4
H 0.5 -0.5 1.9
H 0.1 -0.5 -1.7
H 2.2 0.8 -1.3
H 1.4 1.7 0.1
F 1.3 -0.1 2.4

Transition state (Å), 350 kJ/mol above it:
C -0.8 0.3 0.2
N -0.5 -0.7 1.3
C -1.2 -2.4 0.2
N -1.8 -3.3 -0.2
C 0.2 0.4 -0.8
C 1.4 1.2 -0.6
O 0.4 1.6 -1.6
H -0.9 1.3 0.7
H -1.8 0.0 -0.2
H 0.4 -1.1 1.1
H 0.3 -0.5 -1.4
H 2.3 1.0 -1.1
H 1.5 1.8 0.3
F 0.4 0.5 2.3

Product (Å), at +272 kJ/mol:
C -0.9 0.5 0.5
N -0.7 -0.4 1.6
C -0.5 -2.8 -0.1
N -0.5 -3.6 -1.1
C 0.1 0.4 -0.6
C 1.2 1.4 -0.6
O 0.1 1.6 -1.5
H -1.0 1.5 0.8
H -1.9 0.2 0.1
H -0.5 -1.3 1.2
H 0.2 -0.5 -1.2
H 2.2 1.1 -1.1
H 1.3 2.1 0.2
F 0.7 -0.0 2.1

Changing bonds at start, saddle and product (Å; atoms numbered as listed): N2–C3 1.31, 2.16, 3.01; H10–F14 1.02, 1.98, 1.95; N2–H10 1.46, 1.01, 1.04; N2–F14 2.47, 1.76, 1.45